Calculated relative energies of isomers, kcal/mol (gas phase, electronic energies; best shapes found; from a machine-learned potential, ±0.6 kcal/mol)

| isomer | energy |
|---|---|
| C/C=C(/CC)C(=N)N(C)N | 0.0 |
| C=C/C(CC)=C(\N)N(C)N | 12.4 |
| CCC1(CC)N=C1N(C)N | 23.3 |

---

| isomer | energy |
|---|---|
| O=C1CCCNC1(O)O | 0.0 |
| N=CCCC(=O)C(O)O | 13.4 |
| O=C1CCCNOC1O | 43.2 |
| O[C@H]1ON2CCC[C@]12O | 53.7 |
| OC1=CCCNOC1O | 59.4 |
| C=CCC(=O)C(O)ON | 60.6 |

---

| isomer | energy |
|---|---|
| COC1(CCl)COCN1C | 0.0 |
| CCN1CC(Cl)(OC)CO1 | 24.7 |
| CCN1OCC1(CCl)OC | 40.9 |

---

| isomer | energy |
|---|---|
| CP1CCC(=S)C1 | 0.0 |
| CP1CC=C(S)C1 | 0.9 |
| CP1C=C(S)CC1 | 1.3 |
| C=PCCC(=C)S | 29.2 |

---

| isomer | energy |
|---|---|
| C[C@@]1(Br)C[SiH2]O[C@]1(C)O | 0.0 |
| CC(=O)[C@](C)(Br)[C@H](O)[SiH3] | 46.2 |
| C[C@@]1(Br)[C@@H]([SiH3])O[C@]1(C)O | 58.3 |

---

| isomer | energy |
|---|---|
| C[C@H]1CCO[C@@](C)(C=N)OC1 | 0.0 |
| CO[C@]1(C)C=N[C@@H](C)CCO1 | 11.0 |
| C/C=C\COC(C)(C=N)OC | 25.8 |

---

| isomer | energy |
|---|---|
| C=C1CC(=C=CC)/C1=C/C | 0.0 |
| C=C[C@]12C[C@H]1CC2=C=CC | 10.8 |
| C=C=C1CC1CC#CCC | 26.5 |

---

| isomer | energy |
|---|---|
| C=C1CCC(C)(Br)N1C#N | 0.0 |
| C[C@H]1C[C]N(C#N)[C@@]1(C)Br | 42.8 |
| C#CN(C#N)C(C)(Br)CC | 46.3 |

---

| isomer | energy |
|---|---|
| CC/N=C(/C=C\N)C(N)CO | 0.0 |
| CCN/C(=C\C=N)C(N)CO | 0.8 |
| CCN[C@H]1[C@@H](N)CO[C@@H]1C=N | 4.0 |

---

| isomer | energy |
|---|---|
| CC(C)N/N=C/N | 0.0 |
| CC(C)=NNCN | 1.6 |
| CC(C)/N=N/CN | 4.9 |
| CC(C)NN1CN1 | 40.6 |